Calculated barriers (gas phase, electronic energies; from a machine-learned potential, ±2 kJ/mol)

CC12CCNC1=C2Cl
  CC1=C(Cl)[C]NCC1   activation energy 34 kJ/mol
  C=C.CC1=C(Cl)C1=N   activation energy 163 kJ/mol